Calculated reactions, lowest barriers found (gas phase, electronic energies; reactants and products apart; closed-shell steps only; from a machine-learned potential)

product, reaction energy, barrier (eV)

Reactions of O=C1[C@@H](P)[C@H]2O[C@@]12F
O=C=C(F)O/C=C\P	0.49 ± 0.02	1.44 ± 0.02
O=C[C@]1(F)C(=O)[C@H]1P	-0.08 ± 0.02	2.09 ± 0.09
O=C(F)C(=O)/C=C\P	-1.87 ± 0.02	2.11 ± 0.02
O=C[C@]1(F)O[C@@H]1C=P	-0.33 ± 0.03	2.53 ± 0.03


Reactions of C#CCC(C)(S)CCC
C=C=C.CCCC(C)=S	0.87 ± 0.03	2.19 ± 0.03
C#C/C=C(\C)CCC.S	0.72 ± 0.03	2.84 ± 0.03  (loss of hydrogen sulfide)
C#CCC(=C)CCC.S	0.96 ± 0.03	3.14 ± 0.03  (loss of hydrogen sulfide)
C#CC.CCCC(C)=S	0.81 ± 0.03	3.40 ± 0.03
C=C1C[C@@](C)(S)C[C@H]1C	-1.29 ± 0.03	3.40 ± 0.09
C#CCC(C)=S.CCC	0.91 ± 0.03	3.43 ± 0.03
C.C#CCC(=S)CCC	0.82 ± 0.03	3.93 ± 0.09  (loss of methane)


Reactions of C=C1C(N=C=O)=NC12CC2
C=C=C(N=C=O)N=C1CC1	1.06 ± 0.03	2.24 ± 0.03  (ring opening)
C#CC1(/N=C/N=C=O)CC1	0.33 ± 0.03	4.58 ± 0.03


Reactions of NC(N)=C1CN1.NNC(=O)F
NN(C(=O)F)C(N)(N)C1CN1	-1.17 ± 0.03	0.62 ± 0.03  (addition)
NNC(O)(F)C(N)(N)C1=NC1	-0.16 ± 0.03	1.42 ± 0.03  (addition)
NC(N)C1=NC1.[NH3+]/N=C(\[O-])F	0.83 ± 0.03	1.72 ± 0.03


Reactions of O=C1CC[C@@H]2O[C@H]2O1
O=C1CCCC(=O)O1	-3.53 ± 0.01	0.81 ± 0.09
O=CC1CCC(=O)O1	-2.84 ± 0.01	0.92 ± 0.09


Reactions of CCCC(F)(N=N)/C(C)=N/C
CCC/C(F)=C(/C)NC.N#N	-1.98 ± 0.03	0.54 ± 0.03  (loss of nitrogen)
C=C([N-]C)C(F)(CCC)N=[NH2+]	2.11 ± 0.09	2.92 ± 0.04  ([1,5] hydrogen shift)


Reactions of CC1NOC(=O)CS1
CC(=N)SCC(=O)O	-1.92 ± 0.02	2.15 ± 0.02
C/C=N/OC(=O)CS	0.11 ± 0.02	2.16 ± 0.03
C/C=N\OC(=O)CS	0.12 ± 0.02	2.22 ± 0.02
CC1(N)OC(=O)CS1	-1.98 ± 0.02	2.39 ± 0.02
C[C@@H]1SC[C@@]2(O)ON12	0.45 ± 0.02	2.74 ± 0.03
CC1NOC(O)=CS1	0.72 ± 0.02	2.95 ± 0.03  ([1,3] hydrogen shift)
CC(NO)SC=C=O	1.14 ± 0.03	3.25 ± 0.02
CC(N=O)SCC=O	1.30 ± 0.02	3.55 ± 0.03


Reactions of CCC1(C)NOCO1
C=O.CCNC(C)=O	-1.27 ± 0.02	2.78 ± 0.03  (loss of formaldehyde)
CCC(C)(N=O)OC	0.86 ± 0.02	3.16 ± 0.09
C=C(CC)OCON	0.73 ± 0.02	3.46 ± 0.03
C.CCC1=NOCO1	0.22 ± 0.02	4.05 ± 0.02  (loss of methane)


Reactions of CC/C(N=O)=C(/C)P(C)O
CCC1=NOCC1P(C)O	-1.02 ± 0.03	2.42 ± 0.03


Reactions of C=C1CN(C)[C@@H](CC)[C@@H]1C
C=C(CNC)C(C)/C=C/C	0.67 ± 0.03	3.06 ± 0.03
C=C.C=C1CN(C)CC1C	1.22 ± 0.03	5.04 ± 0.04  (loss of ethylene)


Reactions of CSCC(C=C=C=C=O)SC
CSC/C=C/C#CC(=O)SC	-0.75 ± 0.03	1.78 ± 0.03  ([1,5] shift of a group)
C=S.CSC/C=C\C=C=C=O	0.83 ± 0.03	1.96 ± 0.03
C#CC=C=O.CS/C=C/SC	0.90 ± 0.03	2.39 ± 0.03
CSC/C(=C/C#CC=O)SC	-0.30 ± 0.03	2.60 ± 0.03  ([1,5] hydrogen shift)
CS[C@@H]1C(C#CC=O)[C@H]1SC	0.08 ± 0.03	2.84 ± 0.03


Reactions of CCC1CNCO1
[CH]NCC(O)CC	1.87 ± 0.02	2.36 ± 0.02
C=NCC(O)CC	0.30 ± 0.02	2.68 ± 0.02
CC/C=C/NCO	0.27 ± 0.02	3.61 ± 0.02
CCCCNC=O	-0.77 ± 0.02	3.82 ± 0.09
C=NC.CCC=O	0.98 ± 0.02	4.59 ± 0.02